Addition, calculated reaction energy (gas phase, electronic energies; relative to separate molecules; closed-shell steps only)

reaction energy in eV
C=C(C)/C=C/N.Cc1ncc(F)o1 → C=C(C)[C@H](C=N)[C@@]1(C)NC=C(F)O1: 0.24 ± 0.04
C=CCN.O → NCCCO: -0.66 ± 0.02
C=C[SiH3].c1ccncc1 → [SiH2]=CCC1CC=CC=N1: 1.12 ± 0.03
C=CF.O → CC(O)F: -1.07 ± 0.01
C=CB(O)O.C=CC=C → C=CCCOB(O)C=C: -0.40 ± 0.03
C1=CCC=C1.C=CC(C)C → C=C(C(C)C)C1CC=CC1: -0.84 ± 0.02
CC(=O)C(=O)Cl.CC1N=C(F)S1 → CC1=N[C@](F)([C@@](C)(O)C(=O)Cl)S1: -0.72 ± 0.04
C#N.C=COC(F)(F)F → [C-]#[N+]C(C)OC(F)(F)F: -0.34 ± 0.03
C#CC=C.C=C/C=C/OC → C=C=C=CC(C)/C=C/OC: -0.63 ± 0.02
C=CC(C)(C)C.CS → CSC(C)C(C)(C)C: -0.99 ± 0.02